Isomers by computed energy, eV (electronic energies, gas phase; best shapes found; machine-learned potential)

| isomer | energy |
|---|---|
| CC1CCOC1=O | 0.00 |
| CC(C=O)CC=O | 0.93 ± 0.01 |
| CC1=COC(O)C1 | 0.97 ± 0.01 |
| C[C@@H]1C=CO[C@H]1O | 1.03 ± 0.01 |
| C/C(=C/O)CC=O | 1.19 ± 0.01 |
| CC(C=O)/C=C/O | 1.32 ± 0.01 |

---

| isomer | energy |
|---|---|
| O=CCCCCC(=O)O | 0.00 |
| O=C(O)CCC/C=C/O | 0.38 ± 0.02 |
| O=C(O)CCC/C=C\O | 0.41 ± 0.02 |
| OC1=CCCCC(O)O1 | 0.92 ± 0.02 |
| O=CCCCC=C(O)O | 1.12 ± 0.02 |

---

| isomer | energy |
|---|---|
| C[C@@H]1CCO[Si](C)(C)[C@@H]1C | 0.00 |
| CC(C)C[Si](C)(C)CC=O | 1.20 ± 0.03 |
| CC(CC=O)C[Si](C)(C)C | 1.26 ± 0.03 |
| CC[Si](C)(C)C(C)CC=O | 1.45 ± 0.03 |
| CC(/C=C\O)C[Si](C)(C)C | 1.61 ± 0.03 |
| CC(/C=C/O)C[Si](C)(C)C | 1.63 ± 0.03 |

---

| isomer | energy |
|---|---|
| N=C=C(C=O)CCN | 0.00 |
| N=C=C=COCCN | 1.41 ± 0.02 |
| N=[C-]C1=COCC[NH2+]1 | 3.06 ± 0.03 |